Computed barriers for different R in [R]C=CC=C with phosphine (addition) (electronic energies, gas phase; relative to separate molecules; lowest routes found)

R = chloromethyl: C=C/C=C/CCl.P → PC/C=C\CCCl

barrier, reaction energy (kJ/mol)
R = H, 146 ± 8, -97 ± 1
R = tert-butyl, 152 ± 3, -89 ± 3
R = carboxymethyl, 152 ± 9, -91 ± 3
R = propargyl, 153 ± 9, -89 ± 2
R = chloromethyl, 154 ± 9, -91 ± 2
R = ethyl, 154 ± 2, -87 ± 2
R = dihydroxyboryl, 157 ± 9, -90 ± 2
R = 2-hydroxyethyl, 161 ± 2, -79 ± 2
R = trifluoromethoxy, 161 ± 9, -87 ± 3
R = methylthio, 168 ± 2, -78 ± 2